Computed reactant, transition state and product (electronic energies, gas phase; ±0.6 kcal/mol)

C#CC(C)SCOC → C=C=CC.COC=S

Start (Å)
C 1.217 1.956 -1.212
C 0.235 1.617 -0.596
C -0.924 1.202 0.177
C -0.616 1.130 1.671
S -1.709 -0.340 -0.466
C -0.427 -1.237 -1.393
O 0.178 -2.311 -0.738
C 1.000 -1.923 0.341
H 2.072 2.270 -1.758
H -1.711 1.941 0.016
H -0.327 2.115 2.035
H -1.497 0.794 2.213
H 0.199 0.439 1.865
H 0.306 -0.503 -1.734
H -0.952 -1.660 -2.245
H 1.576 -2.795 0.631
H 1.679 -1.116 0.049
H 0.396 -1.592 1.187

Saddle point (Å), 35.5 kcal/mol above the start
C 0.957 1.093 -1.498
C 0.270 1.668 -0.600
C -0.812 1.462 0.237
C -0.587 1.330 1.724
S -1.612 -0.458 -0.419
C -0.410 -1.187 -1.362
O 0.492 -2.110 -0.889
C 0.951 -1.911 0.438
H 1.813 1.261 -2.123
H -1.703 2.023 -0.030
H -0.410 2.313 2.161
H -1.464 0.894 2.200
H 0.274 0.699 1.930
H 0.378 -0.032 -1.658
H -0.683 -1.444 -2.377
H 1.658 -2.712 0.630
H 1.454 -0.946 0.528
H 0.127 -1.958 1.150

Product (Å), -0.2 kcal/mol from the start
C 1.293 1.090 -1.521
C 0.515 1.627 -0.617
C -0.271 2.143 0.293
C -0.281 1.724 1.735
S -2.165 -1.157 -0.368
C -1.105 -1.981 -1.273
O 0.102 -2.407 -0.931
C 0.543 -2.115 0.401
H 2.267 1.504 -1.741
H -0.977 2.906 -0.015
H -0.164 2.589 2.388
H -1.228 1.243 1.983
H 0.524 1.024 1.944
H 0.976 0.216 -2.076
H -1.307 -2.273 -2.299
H 1.527 -2.562 0.477
H 0.589 -1.038 0.544
H -0.146 -2.548 1.122

Changing bonds at start, saddle and product (Å; atoms numbered as listed): C3–S5 1.85, 2.18, 3.86; C6–H14 1.09, 1.43, 3.13; C1–H14 2.67, 1.27, 1.08


CCCCC(=N)OC → CCCCC(=O)NC ([1,3] shift of a group)

Start (Å)
C 1.651 -1.953 1.593
C 0.937 -0.704 2.091
C -0.063 -0.130 1.092
C 0.597 0.355 -0.200
C -0.399 1.004 -1.117
N -0.565 2.241 -1.353
O -1.188 0.079 -1.694
C -2.207 0.594 -2.548
H 2.302 -2.363 2.364
H 0.932 -2.726 1.316
H 2.268 -1.744 0.720
H 0.409 -0.937 3.016
H 1.674 0.064 2.341
H -0.591 0.708 1.550
H -0.814 -0.884 0.847
H 1.381 1.076 0.034
H 1.053 -0.482 -0.728
H 0.118 2.782 -0.835
H -2.727 -0.274 -2.937
H -2.886 1.232 -1.987
H -1.768 1.178 -3.354

Saddle point (Å), 57.3 kcal/mol above the start
C 1.665 -2.075 1.699
C 0.944 -0.814 2.160
C -0.065 -0.288 1.145
C 0.588 0.226 -0.136
C -0.440 0.699 -1.131
N -0.485 1.883 -1.653
O -1.351 -0.099 -1.504
C -2.242 1.301 -2.687
H 2.328 -2.453 2.475
H 0.947 -2.860 1.459
H 2.269 -1.896 0.811
H 0.422 -1.023 3.094
H 1.675 -0.032 2.385
H -0.645 0.523 1.592
H -0.774 -1.076 0.882
H 1.286 1.032 0.093
H 1.151 -0.575 -0.616
H 0.204 2.573 -1.383
H -2.436 0.401 -3.246
H -2.971 1.532 -1.929
H -1.952 2.138 -3.300

Product (Å), -16.3 kcal/mol from the start
C 1.732 -2.084 1.723
C 0.935 -0.859 2.155
C -0.156 -0.463 1.167
C 0.385 0.014 -0.177
C -0.747 0.310 -1.137
N -0.749 1.548 -1.692
O -1.606 -0.515 -1.399
C -1.789 1.949 -2.614
H 2.461 -2.362 2.482
H 1.071 -2.936 1.562
H 2.277 -1.908 0.796
H 0.471 -1.059 3.122
H 1.614 -0.015 2.309
H -0.767 0.331 1.601
H -0.823 -1.308 0.986
H 1.024 0.890 -0.040
H 0.991 -0.766 -0.638
H -0.043 2.205 -1.421
H -1.982 1.140 -3.314
H -2.720 2.174 -2.095
H -1.460 2.829 -3.159

Bond lengths, start to saddle to product (Å; atoms in order): O7–C8 1.43, 2.04, 2.75; N6–C8 2.61, 2.12, 1.45